Isomers by computed energy, kcal/mol (gas phase, no zero-point energy; best shapes found; machine-learned potential, ±0.4 kcal/mol)

CCC(F)CS  0.0
CC(S)CCF  1.7
CC(CF)CS  2.4

---

CC([SiH3])C=O  0.0
CO/C=C/[SiH3]  15.3
C/[O+]=C\C[SiH2-]  49.6